Calculated reaction energies (gas phase, electronic energies; relative to separate molecules; ±0.6 kcal/mol)

Reactions of C#[N+][O-].C=C/C=C/N

| product | reaction energy (kcal/mol) |
|---|---|
| C=C[C@H]1C=NO[C@@H]1N | -43 |
| N/C=C/C1CC=NO1 | -42 |
| C=CC(C=N)/C=N\O | -29 |
| C=C/C=C/N/C=N\O | -33 |